Calculated reactions (gas phase, no zero-point energy; relative to separate molecules; ±0.6 kcal/mol)

COC(=O)[C:2]1=[CH:1]C(=O)OC1=O.[O+](=[O:3])[O-:4]>>COC(=O)[C@:2]12C(=O)OC(=O)[C@H:1]1[O:4]O[O:3]2
formed C1–O4, C2–O3
ΔE -44.4 kcal/mol, barrier 5.3 kcal/mol

CO[C:2]1=[CH:1]C(=O)OC1=O.[O+](=[O:3])[O-:4]>>CO[C@@:2]12C(=O)OC(=O)[C@@H:1]1[O:4]O[O:3]2
formed C1–O4, C2–O3
ΔE -42.6 kcal/mol, barrier 6.7 kcal/mol

COC1=CC(=O)O[C:2]1=[O:1].[O+](=[O:3])[O-:4]>>COC1=CC(=O)O[C:2]12[O:1][O:3]O[O:4]2
formed O1–O3, C2–O4
ΔE 16.6 kcal/mol, barrier 26.9 kcal/mol